Loss of ethylene: 12 computed examples (electronic energies, gas phase; products apart; closed-shell steps only)

reaction energy, barrier in kcal/mol
CCO/C(=C\Cl)C(=S)ON>>C=C.NOC(=S)C(=O)CCl  11.9 ± 0.7  46.4 ± 0.7
C/C=C(\C#CN)OCC>>C=C.CCC(=O)C#CN  6.6 ± 0.6  47.6 ± 0.6
CCOc1cc[nH]c1S>>C=C.O=C1C=CNC1S  20.8 ± 0.6  51.9 ± 0.6
C=C(CO)C(=C)CCC>>C=C.C=C(C)C(=C)CO  24.6 ± 0.4  59.6 ± 0.4
CCC(C)(S)C=O>>C/C(S)=C/O.C=C  31.8 ± 0.5  59.9 ± 0.5
C#CSC(C#C)CC>>C#CSC=C=C.C=C  27.1 ± 0.6  60.5 ± 0.6
C#C/C(CC)=N\C>>C=C.C=C=C=NC  37.5 ± 0.5  60.7 ± 0.6
C=CO/C(CC)=C(/Cl)CC>>C/C=C(\Cl)C(=O)CC.C=C  4.4 ± 0.7  63.4 ± 2.1
CCC(Cl)(C(=O)SC)C(C)C>>C=C.CS/C(O)=C(/Cl)C(C)C  44.2 ± 0.8  66.9 ± 0.8
CCO[C@@H](C(=S)Cl)[C@H](C)N>>C=C.C[C@H](N)[C@@H](O)C(=S)Cl  18.2 ± 0.7  72.4 ± 0.7
CCOC(O)(CN)NC>>C=C.CNC(O)(O)CN  16.2 ± 0.6  77.3 ± 0.6
CCNC#C/N=C(\Br)C[SiH2]C>>C=C.C[SiH2]C/C(Br)=N/C#CN  21.7 ± 0.8  78.4 ± 0.8